[R]c1ccco1 with hydroxyborane (addition): computed barriers against R (electronic energies, gas phase; relative to separate molecules; closed-shell steps only; lowest routes found; ±0.7 kcal/mol)

R = fluoromethyl: BO.FCc1ccco1 → BO[C@@H]1C=C[C@@H](CF)O1

| R | barrier (kcal/mol) | reaction energy (kcal/mol) |
|---|---|---|
| trimethylsilyl | 54.3 | 5.5 |
| hydroxymethyl | 54.7 | -0.6 |
| cyclopropyl | 54.8 | 1.9 |
| fluoromethyl | 57.8 | 0.4 |
| 2-furyl | 59.3 | 4.6 |